Calculated reactions and barriers (electronic energies, gas phase; reactants and products apart; machine-learned potential, ±0.8 kcal/mol)

CC([CH2:3][C:1](C#N)(C(N)=O)[NH2:2])=[O:4] → CC(=[CH2:3])[OH:4].N#C[C:1](C(N)=O)=[NH:2] (fragmentation): broken C1-C3, N2-H5; formed O4-H5; barrier 47.2 kcal/mol, reaction energy 33.6 kcal/mol

CC(=O)CC(N)(C#N)C([NH2:1])=[O:2] → CC(=O)CC(N)(C#N)C(=[NH:1])[OH:2] ([1,3] hydrogen shift): broken N1-H3; formed O2-H3; barrier 52.7 kcal/mol, reaction energy 15.3 kcal/mol

CC(=O)C[C:1](N)(C#[N:2])[C:3](=O)[NH2:4] → CC(=O)C[C:1](N)=C=[NH:2].O=[C:3]=[NH:4] (loss of isocyanic acid): broken C1-C3, N4-H5; formed N2-H5; barrier 64.5 kcal/mol, reaction energy 44.1 kcal/mol

CC(=O)CC(C#N)([NH2:1])[C:2](=O)[NH2:3] → CC(=O)C[C@@]1(C#N)[NH:1][C@:2]1([O-])[NH3+:3] (rearrangement): broken N1-H4; formed N1-C2, N3-H4; barrier 67.0 kcal/mol, reaction energy 54.9 kcal/mol

N#CC(N)(C[C:2](=O)[CH3:3])C(=O)[NH2:1] → N#CC1(N)C[C:2](=O)[NH:1]C1=O.[CH4:3] (loss of methane): broken N1-H4, C2-C3; formed N1-C2, C3-H4; barrier 89.7 kcal/mol, reaction energy 5.0 kcal/mol

---

NC[CH2:1]C=[S:2].SC1C=N[C:4]1=[O:3] → NC/[CH:1]=C/[S:2][C@@:4]1([OH:3])N=C[C@@H]1S (addition): broken C1-H5; formed S2-C4, H5-O3; barrier 26.3 kcal/mol, reaction energy -9.0 kcal/mol

O=[C:2]1C(S)C=[N:3]1.S=CCC[NH2:1] → O=[C:2](C(S)C=[NH:3])[NH:1]CCC=S (two become one): broken N1-H4, C2-N3; formed N1-C2, H4-N3; barrier 30.9 kcal/mol, reaction energy -43.9 kcal/mol

S=CCC[NH2:1].SC1C=N[C:3]1=[O:2] → S=CCC[NH:1][C@:3]1([OH:2])N=C[C@@H]1S (addition): broken N1-H4; formed N1-C3, H4-O2; barrier 32.2 kcal/mol, reaction energy -12.0 kcal/mol

---

C=C(C)[C@]12C(=C)[NH:3][C@H:2]1[NH:1]2 → C=C(C)C1(C(=C)[NH2:3])[N:1]=[CH:2]1 (rearrangement): broken N1-H4, C2-N3; formed N3-H4; barrier 49.2 kcal/mol, reaction energy -8.4 kcal/mol